Loss of hydrogen fluoride, calculated (gas phase, no zero-point energy; products apart; closed-shell steps only; machine-learned potential)

reaction energy, barrier in kJ/mol
C[SiH](O)CC(C)(C)F → CC(C)=C[SiH](C)O.F: 74 ± 2, 236 ± 2
O=C1NC(=O)[C@@H](Br)[C@@H]1F → F.O=C1C=C(Br)C(=O)N1: 30 ± 3, 267 ± 3
N=C(N)C(O)F → F.N=C(N)C=O: 46 ± 2, 202 ± 2
CC(=O)[C@@H]1C(=O)NC(=O)[C@H]1C(F)(F)F → CC(=O)C1C(=O)NC(=O)C1=C(F)F.F: 122 ± 4, 306 ± 4
CC(C)C#CCF → C=C=C=C(C)C.F: 63 ± 2, 299 ± 2
CCC/C=C\CF → C=C/C=C\CC.F: 31 ± 2, 269 ± 2